Loss of ketene, calculated (electronic energies, gas phase; products apart; closed-shell steps only; machine-learned potential)

(reaction energy, barrier; eV)
- CC(=O)O/C=C(/C#N)C1CC1 → C=C=O.N#CC(C=O)C1CC1: 1.48 ± 0.03, 2.65 ± 0.03
- C=C(OC(C)=O)C1CC1 → C=C=O.CC(=O)C1CC1: 0.85 ± 0.02, 2.68 ± 0.02
- CO/C(=C\OC(C)=O)C1CC1 → C=C=O.CO/C(=C\O)C1CC1: 1.49 ± 0.02, 3.24 ± 0.02
- CC(=O)N/C=C/C1CC1 → C=C=O.N/C=C/C1CC1: 1.78 ± 0.03, 3.45 ± 0.03
- CC(=O)N/C=C/C1CC1 → C=C=O.N=CCC1CC1: 1.71 ± 0.03, 3.57 ± 0.03
- CC(=O)C/C=C(\C(F)F)C1CC1 → C/C=C(\C(F)F)C1CC1.C=C=O: 1.17 ± 0.04, 3.90 ± 0.04